Substituent effects on [R]C(O)C(C)O (loss of acetaldehyde), calculated (electronic energies, gas phase; products apart; closed-shell steps only; lowest routes found; from a machine-learned potential)

R = 4-aminophenyl: C[C@H](O)[C@H](O)c1ccc(N)cc1 → CC=O.Nc1ccc(CO)cc1

| R | barrier (kcal/mol) | reaction energy (kcal/mol) |
|---|---|---|
| allyl | 96.1 ± 0.3 | 17.0 ± 0.3 |
| methyl | 96.3 ± 0.2 | 18.1 ± 0.2 |
| silyl | 89.5 ± 0.4 | 17.6 ± 0.4 |
| aminomethyl | 102.3 ± 0.5 | 19.0 ± 0.5 |
| isopropenyl | 97.3 ± 0.4 | 17.4 ± 0.3 |
| cyclobutyl | 94.8 ± 0.4 | 17.6 ± 0.4 |
| ethyl | 100.6 ± 0.3 | 18.2 ± 0.3 |
| methoxymethyl | 101.3 ± 0.3 | 18.4 ± 0.3 |
| H | 86.7 ± 0.2 | 17.9 ± 0.2 |
| 4-aminophenyl | 94.8 ± 0.8 | 18.6 ± 0.8 |